Lowest calculated barriers found (electronic energies, gas phase; relative to separate molecules; closed-shell steps only; machine-learned potential)

**C=CC/C([SiH3])=C/C#CC**
  C=CCC(=[SiH2])C=C=CC   barrier 174 ± 3 kJ/mol, ΔE = +83 ± 3 kJ/mol
  CC1=C=C[C@@]2([SiH3])C[C@@H]2C1   barrier 266 ± 3 kJ/mol, ΔE = +212 ± 3 kJ/mol
  C=CCC(=[SiH2])C1C=C1C   barrier 274 ± 9 kJ/mol, ΔE = +173 ± 3 kJ/mol
  C=C=C=CC([SiH3])CC=C   barrier 311 ± 3 kJ/mol, ΔE = +61 ± 3 kJ/mol
  C=C/C=C(/[SiH3])C=C=CC   barrier 340 ± 3 kJ/mol, ΔE = -15 ± 3 kJ/mol


**C=C1CC=C1C(C)/N=N/CC**
  C=C=C(C=C)C(C)/N=N/CC   barrier 171 ± 3 kJ/mol, ΔE = +22 ± 3 kJ/mol
  CC/N=N/C(C)=C1\[C@@H]2C[C@]12C   barrier 326 ± 3 kJ/mol, ΔE = +71 ± 3 kJ/mol
  CC/N=N/C(C)C1=CC=C1C   barrier 364 ± 3 kJ/mol, ΔE = +135 ± 3 kJ/mol


**BC/C(N)=N/C.CC(Br)SC=N**
  BC[C@@](N)(N=C)[C@H](N)S[C@H](C)Br   barrier 171 ± 4 kJ/mol, ΔE = -32 ± 4 kJ/mol
  BC[C@@](N)(N=C)NCS[C@H](C)Br   barrier 200 ± 4 kJ/mol, ΔE = -4 ± 4 kJ/mol


**CC([OH+][BH-]1C2C(=C=O)C12)PN**
  C[C@@H]1[OH+]B[C@@H]2C/C2=C(/[O-])NP1   barrier 158 ± 3 kJ/mol, ΔE = +48 ± 3 kJ/mol
  CC1[OH+][BH-]2C3C(=C(O)NP1)C23   barrier 173 ± 3 kJ/mol, ΔE = -3 ± 3 kJ/mol


**C/C=C1/OCCP1**
  CC=C=PCCO   barrier 267 ± 2 kJ/mol, ΔE = +87 ± 2 kJ/mol
  C=P/C(=C\C)OC   barrier 420 ± 2 kJ/mol, ΔE = +87 ± 2 kJ/mol


**O=Cc1ccco1.SC(Cl)CCl**
  O=C[C@@]1(S[C@H](Cl)CCl)C=CCO1   barrier 152 ± 4 kJ/mol, ΔE = +5 ± 4 kJ/mol
  O=C[C@@H]1OC=C[C@H]1S[C@@H](Cl)CCl   barrier 194 ± 4 kJ/mol, ΔE = -3 ± 4 kJ/mol
  O=C[C@@H]1OC=C[C@H]1S[C@H](Cl)CCl   barrier 208 ± 4 kJ/mol, ΔE = -3 ± 4 kJ/mol
  O=CC1=CC[C@@H](S[C@@H](Cl)CCl)O1   barrier 208 ± 4 kJ/mol, ΔE = -22 ± 4 kJ/mol
  O/C=C1/OC=C[C@@H]1[C@H](Cl)[C@H](S)Cl   barrier 221 ± 4 kJ/mol, ΔE = +23 ± 4 kJ/mol
  O/C=C1/OC=C[C@@H]1[C@@](S)(Cl)CCl   barrier 238 ± 4 kJ/mol, ΔE = +27 ± 4 kJ/mol
  O=C[C@@]1([C@H](Cl)[C@@H](S)Cl)C=CCO1   barrier 267 ± 4 kJ/mol, ΔE = +13 ± 4 kJ/mol